Partners for CC(=O)Cl: lowest calculated barriers found (gas phase, electronic energies; relative to the pair in contact; products in contact; ±0.5 kcal/mol)

| partner | products | barrier (kcal/mol) | reaction energy (kcal/mol) |
|---|---|---|---|
| azide ion | CC(=O)N=[N+]=[N-].[Cl-] | 2 | -17 |
| methanethiolate | C=C=O.CS.[Cl-] | 5 | -6 |
| borohydride | B.CC=O.[Cl-] | 7 | -3 |
| acetaldehyde enolate | C=C([O-])Cl.C=CO | 3 | -5 |
| dihydrogen phosphate | CC(=O)OP(=O)(O)O.[Cl-] | 6 | -30 |
| cyanide | CC(=O)C#N.[Cl-] | 4 | -21 |
| nitrite | C=C([O-])Cl.O=NO | 11 | 10 |
| methoxymethyl cation | C=[O+]COC(C)Cl | 29 | 11 |
| acetate | C=C([O-])Cl.CC(=O)O | 3 | -3 |
| nitronium | CC#[O+].O=[N+]([O-])Cl | 6 | 2 |